Calculated relative energies of isomers, kcal/mol (gas phase, no zero-point energy; best shapes found; ±2 kcal/mol)

| isomer | energy |
|---|---|
| CC(=O)CC/C(C)=N\S | 0 |
| CC(=O)CC/C(C)=[NH+]/[S-] | 2 |
| C[C@]1(O)CC[C@@]1(C)N=S | 33 |
| CC(=[OH+])CC/C(C)=N\[S-] | 51 |